Computed reactions and their energies (gas phase, no zero-point energy; products apart; closed-shell steps only; from a machine-learned potential, ±0.6 kcal/mol)

From C=C(C)C=C=C=CSC

| product | reaction energy (kcal/mol) | kind |
|---|---|---|
| C#C/C=C/C(=C)C.C=S | 24 |  |
| C.C=C(C)C#CC=C=S | 16 | loss of methane |


From C=CC(C)(C)N(C)O

| product | reaction energy (kcal/mol) | kind |
|---|---|---|
| C=NO.CC=C(C)C | 7 |  |
| C=CC(C)(C)N=C.O | -22 | loss of water |
| C=CC(C)(C)[NH+](C)[O-] | 15 | [1,2] hydrogen shift |


From C=C(O)C(=S)OCC

| product | reaction energy (kcal/mol) | kind |
|---|---|---|
| C=C.C=C(O)C(=O)S | 18 | loss of ethylene |
| C=C(O)C(=O)SCC | -10 | [1,3] shift of a group |
| C[C@@H]1OC(=S)[C@@]1(C)O | 3 |  |
| CCOC(=S)C(C)=O | -2 | [1,3] hydrogen shift |


From C=CC(C)(OC)/C(C)=C/C

| product | reaction energy (kcal/mol) | kind |
|---|---|---|
| C/C=C(C)/C(C)=C/C.C=O | 6 | loss of formaldehyde |
| C/C=C(C)\C(C)=C\C.C=O | 7 | loss of formaldehyde |
| CO[C@@]1(C)[C@@H]2C[C@@H](C)[C@@]21C | 10 |  |
| C/C=C(/C)OC.CC#CC | 29 |  |
| C#C.CC/C(C)=C(\C)OC | 38 | loss of acetylene |
| COC1(C)CCC(C)=C1C | -25 |  |
| CO[C@@]1(C)C=C[C@@H](C)[C@@H]1C | -19 |  |


From CONP1CN[Si]1(C)SF

| product | reaction energy (kcal/mol) | kind |
|---|---|---|
| CO[Si](C)(NCP=N)SF | -63 |  |
| CONP1CN[Si](C)(F)S1 | -90 |  |
| COP1(=N)CN[Si]1(C)SF | -45 | [1,2] shift of a group |
| CONP1CN([SH+]F)[Si-]1C | 60 |  |


From CCC(=O)[C@@](C)(O)[C@H](C)ON

| product | reaction energy (kcal/mol) | kind |
|---|---|---|
| CC[C@@]1(O)NO[C@@H](C)[C@]1(C)O | -5 |  |
| CC(=O)C(C)ON.CCC=O | 17 |  |
| C.CCC(=O)C(=O)C(C)ON | 17 | loss of methane |


From CC1=CS[C@@H](C)[C@]1(O)S

| product | reaction energy (kcal/mol) | kind |
|---|---|---|
| CC1=CSC(C)C1=O.S | 1 | loss of hydrogen sulfide |
| CC1=CSC(C)C1=S.O | 0 | loss of water |
| C[C@@H]1S[C@@H]2[C@@]1(O)[C@]2(C)S | 29 |  |
| C[C@@H]1SC[C@@]2(C)S[C@@]12O | -2 |  |
| CC1=C(S)[C@H](C)S[C@@H]1O | -1 | [1,3] shift of a group |
| C[C@@H]1SC[C@]2(C)O[C@]12S | 11 |  |
| C=CC(O)(S)/C(C)=C\S | 25 |  |


From O=C1CCC(F)C(=O)O1

| product | reaction energy (kcal/mol) | kind |
|---|---|---|
| O=C=CCC(F)C(=O)O | 19 |  |
| O=C=C(F)CCC(=O)O | 29 |  |
| O=C1OC(O)=CCC1F | 17 | [1,3] hydrogen shift |
| O=C1CCC(F)=C(O)O1 | 19 | [1,3] hydrogen shift |